Calculated reactions, lowest barriers found (gas phase, no zero-point energy; reactants and products apart; closed-shell steps only)

C1C[C@H]([C@H]2CCO2)CN1
→ C=CC1CCNC1.C=O: Ea = 2.75 ± 0.03 eV, ΔE = 0.58 ± 0.03 eV  (retro-[2+2] cycloaddition)
→ C=C.O=CC1CCNC1: Ea = 2.82 ± 0.03 eV, ΔE = 0.29 ± 0.03 eV  (retro-[2+2] cycloaddition)
→ C=NC[C@H](C)[C@H]1CCO1: Ea = 3.69 ± 0.09 eV, ΔE = 0.46 ± 0.03 eV
→ C=NCCCC1CCO1: Ea = 4.55 ± 0.03 eV, ΔE = 0.53 ± 0.03 eV

CC(C)([SiH3])CO[SiH3]
→ C=C(C)C.[SiH3]O[SiH3]: Ea = 1.60 ± 0.02 eV, ΔE = -0.75 ± 0.02 eV
→ CC1(C)CO[SiH2][SiH2]1.[H][H]: Ea = 2.84 ± 0.02 eV, ΔE = 0.63 ± 0.02 eV  (loss of hydrogen)
→ CC(C)([SiH3])C=O.[SiH4]: Ea = 3.15 ± 0.02 eV, ΔE = 1.73 ± 0.02 eV
→ CC1([SiH3])CO[SiH2]C1.[H][H]: Ea = 3.26 ± 0.02 eV, ΔE = 0.54 ± 0.02 eV  (loss of hydrogen)
→ CC(C)([SiH3])C[SiH2]O: Ea = 4.70 ± 0.09 eV, ΔE = -0.77 ± 0.02 eV

C/C(S)=C\C#N.OC/C(Br)=C/Br
→ CC(=S)[C@H](C#N)[C@@H](Br)[C@H](Br)CO: Ea = 1.18 ± 0.04 eV, ΔE = -1.01 ± 0.04 eV  (addition)

[N-]=[N+]=CCS
→ N#N.[CH-]1C[SH+]1: Ea = 1.24 ± 0.02 eV, ΔE = 0.52 ± 0.02 eV  (loss of nitrogen)
→ C1=NN=[SH]C1: Ea = 1.27 ± 0.02 eV, ΔE = 1.22 ± 0.02 eV  (ring closure (ring of 5))
→ C1=NNSC1: Ea = 1.38 ± 0.02 eV, ΔE = -0.32 ± 0.02 eV
→ C=C/N=N\S: Ea = 1.65 ± 0.02 eV, ΔE = 0.44 ± 0.02 eV  ([1,4] shift of a group)

CC(=O)C(C)=[N+]=[N-]
→ Cc1nnoc1C: Ea = 0.46 ± 0.02 eV, ΔE = 0.15 ± 0.02 eV  (ring closure (ring of 5))
→ CC1=NNCC1=O: Ea = 2.47 ± 0.02 eV, ΔE = -0.36 ± 0.02 eV
→ C=C(O)C(C)=[N+]=[N-]: Ea = 2.88 ± 0.02 eV, ΔE = 0.79 ± 0.02 eV  ([1,3] hydrogen shift)

CC=C=NC(=O)OCF
→ C/C=C(/F)N=C=O.C=O: Ea = 1.96 ± 0.03 eV, ΔE = 0.24 ± 0.03 eV  (loss of formaldehyde)
→ O/C(=N\C1=CC1)OCF: Ea = 2.35 ± 0.03 eV, ΔE = 1.60 ± 0.03 eV
→ CC#CN=C=O.OCF: Ea = 2.40 ± 0.03 eV, ΔE = 1.14 ± 0.03 eV
→ C=C/C=N/C(=O)OCF: Ea = 2.94 ± 0.03 eV, ΔE = -0.48 ± 0.03 eV  ([1,3] hydrogen shift)
→ C=CC1=NC1(O)OCF: Ea = 3.12 ± 0.03 eV, ΔE = 1.29 ± 0.03 eV

B/C=C(\O)OC(C)C
→ BCC(=O)OC(C)C: Ea = 1.70 ± 0.02 eV, ΔE = -0.42 ± 0.02 eV  ([1,3] hydrogen shift)
→ BCC(=O)O.C=CC: Ea = 1.92 ± 0.02 eV, ΔE = 0.41 ± 0.02 eV  (loss of propene)
→ BC=C=O.CC(C)O: Ea = 2.08 ± 0.02 eV, ΔE = 0.52 ± 0.02 eV
→ BC(C(=O)O)C(C)C: Ea = 2.83 ± 0.02 eV, ΔE = -0.57 ± 0.02 eV  ([1,3] shift of a group)
→ BCC1(O)OC1(C)C: Ea = 3.74 ± 0.02 eV, ΔE = 0.83 ± 0.02 eV

CCC(C)(CO)/N=C/N
→ CCC(C)(CO)NC=N: Ea = 2.05 ± 0.03 eV, ΔE = -0.05 ± 0.03 eV  ([1,3] hydrogen shift)
→ CC[C@]1(C)CO[C@H](N)N1: Ea = 2.11 ± 0.03 eV, ΔE = -0.05 ± 0.03 eV
→ C=O.CC/C(C)=N/CN: Ea = 2.64 ± 0.03 eV, ΔE = 1.32 ± 0.03 eV  (loss of formaldehyde)
→ CCC1(C)COC=N1.N: Ea = 2.74 ± 0.03 eV, ΔE = 0.16 ± 0.03 eV  (loss of ammonia)
→ C=O.CCC(C)/N=C/N: Ea = 4.12 ± 0.03 eV, ΔE = 0.91 ± 0.03 eV  (loss of formaldehyde)